Easiest computed reactions found for N=CC1CO1, by partner (gas phase, no zero-point energy; reactants and products apart; closed-shell steps only; from a machine-learned potential, ±2 kJ/mol)

| partner | products | barrier (kJ/mol) | reaction energy (kJ/mol) |
|---|---|---|---|
| hydroxylamine | N[C@@H](NO)[C@@H]1CO1 | 214 | -85 |
| phosphaethene | CPN/C=C1\CO1 | 98 | -82 |
| hydroxyborane | N=CCCOBO | 149 | -315 |
| formic acid | N[C@@H](OC=O)[C@H]1CO1 | 20 | -68 |
| silane | [H][H].[SiH3]/N=C/C1CO1 | 186 | -18 |
| water | N[C@@H](O)[C@@H]1CO1 | 182 | -63 |
| hydrazine | NN[C@@H](N)[C@@H]1CO1 | 148 | -84 |
| hydrogen chloride | N[C@@H](Cl)[C@@H]1CO1 | 35 | -77 |
| formonitrile oxide | C#N.[O-]/[NH+]=C/C1CO1 | 234 | -55 |
| ethanol | CCO[C@@H](N)[C@@H]1CO1 | 173 | -70 |
| 1-methoxybutadiene | CO[C@@H]1C=CC[C@H]([C@H]2CO2)N1 | 92 | -131 |
| nitrone | [CH]N(C)OCC(O)C=N | 135 | -13 |